Reactions found by calculation (electronic energies, gas phase; relative to separate molecules; closed-shell steps only; machine-learned potential, ±0.8 kcal/mol)

FC1SC[NH:3]1.O[C:1]1=[CH:2]SCC1>>O[C@H:1]1CCS[C@@H:2]1[N:3]1CS[C@@H]1F
broken N3–H4; formed C1–H4, C2–N3
Ea = 56.9 kcal/mol; ΔE -20.5 kcal/mol